Computed reactant, transition state and product (electronic energies, gas phase; from a machine-learned potential, ±0.6 kcal/mol)

C=C(C)C(=C=NF)CC → C=C(C)C1(CC)N=C1F

Start (Å)
C 2.36 -0.15 -0.32
C 1.15 0.20 0.13
C 0.96 1.15 1.27
C -0.07 -0.36 -0.51
C -0.05 -1.61 -0.93
N -0.12 -2.82 -1.14
F 0.39 -3.10 -2.48
C -1.32 0.47 -0.69
C -2.28 0.34 0.49
H 2.48 -0.82 -1.16
H 3.25 0.24 0.15
H 0.47 0.66 2.11
H 0.34 2.00 0.98
H 1.92 1.53 1.61
H -1.02 1.51 -0.83
H -1.82 0.16 -1.60
H -3.17 0.95 0.32
H -2.59 -0.69 0.61
H -1.82 0.67 1.42

Saddle point (Å), 19.1 kcal/mol above the start
C 2.30 -0.42 -0.14
C 1.10 0.17 0.13
C 0.99 1.37 1.03
C -0.08 -0.35 -0.51
C -0.04 -1.63 -1.04
N -0.16 -2.79 -1.23
F 0.82 -1.66 -2.84
C -1.39 0.38 -0.57
C -2.30 0.05 0.63
H 2.37 -1.24 -0.83
H 3.20 -0.03 0.31
H 0.41 1.13 1.92
H 0.50 2.20 0.53
H 1.98 1.69 1.34
H -1.20 1.45 -0.60
H -1.89 0.10 -1.49
H -3.23 0.59 0.54
H -2.51 -1.02 0.66
H -1.83 0.33 1.57

Product (Å), -30.1 kcal/mol from the start
C 1.96 -0.72 0.47
C 1.02 0.15 0.09
C 1.02 1.58 0.52
C -0.10 -0.28 -0.80
C 0.16 -0.82 -2.09
N -0.01 -1.81 -1.35
F 0.44 -0.57 -3.34
C -1.50 0.16 -0.41
C -1.92 -0.43 0.93
H 1.94 -1.75 0.14
H 2.77 -0.40 1.11
H 0.16 1.81 1.15
H 0.98 2.25 -0.34
H 1.92 1.81 1.09
H -1.53 1.25 -0.37
H -2.19 -0.15 -1.19
H -2.92 -0.11 1.19
H -1.91 -1.52 0.87
H -1.24 -0.13 1.72

Bond lengths, start to saddle to product (Å; atoms in order): N6-F7 1.46, 2.19, 2.38; C4-N6 2.54, 2.55, 1.63; C5-F7 2.20, 1.99, 1.31


CSCNC(C)=O → CSC/N=C(\C)O ([1,3] hydrogen shift)

Start (Å)
C -0.60 -1.09 1.46
C -1.30 0.10 0.86
O -1.97 0.87 1.54
N -1.19 0.28 -0.49
C -0.29 -0.37 -1.39
S 1.05 0.68 -2.00
C 1.89 1.02 -0.44
H -0.88 -2.01 0.96
H -0.88 -1.14 2.51
H 0.48 -0.98 1.39
H -1.64 1.13 -0.82
H -0.80 -0.71 -2.29
H 0.13 -1.25 -0.90
H 2.69 1.73 -0.66
H 1.20 1.48 0.27
H 2.32 0.12 -0.02

Saddle point (Å), 44.5 kcal/mol above the start
C -1.15 -1.58 1.34
C -1.33 -0.24 0.72
O -2.13 0.65 1.19
N -0.78 0.26 -0.35
C 0.18 -0.34 -1.24
S 1.25 0.89 -2.03
C 2.04 1.57 -0.57
H -2.04 -2.18 1.11
H -1.09 -1.48 2.42
H -0.27 -2.10 0.96
H -1.61 1.19 0.11
H -0.31 -0.85 -2.07
H 0.80 -1.06 -0.71
H 2.70 2.36 -0.91
H 1.31 1.98 0.11
H 2.64 0.81 -0.06

Product (Å), 11.2 kcal/mol from the start
C -0.62 -0.90 1.39
C -1.27 0.08 0.46
O -2.19 0.82 1.11
N -1.09 0.29 -0.78
C -0.12 -0.45 -1.53
S 1.30 0.57 -2.00
C 2.02 0.84 -0.38
H -1.34 -1.69 1.64
H -0.37 -0.39 2.32
H 0.27 -1.35 0.98
H -2.57 1.40 0.45
H -0.56 -0.75 -2.47
H 0.25 -1.35 -1.02
H 2.86 1.52 -0.52
H 1.30 1.31 0.29
H 2.38 -0.09 0.06

Changing bonds at start, saddle and product (Å; atoms numbered as listed): N4-H11 1.01, 1.33, 2.22; O3-H11 2.40, 1.32, 0.97